Calculated reactions, lowest barriers found (gas phase, electronic energies; products apart; closed-shell steps only; ±0.9 kcal/mol)

From C=CC(=O)OCc1ccc(F)cc1
- C=CC(=O)OC1C=C(F)C=CC1=C: ΔE = +29.6 kcal/mol; barrier 56.0 kcal/mol  ([3,3] sigmatropic shift)
- CC=C=O.O=Cc1ccc(F)cc1: ΔE = +25.6 kcal/mol; barrier 61.2 kcal/mol